Calculated barriers (electronic energies, gas phase; relative to separate molecules; closed-shell steps only)

# C#CN(C)C(C)(F)CC
1. C#CN(C)C(=C)CC.F; activation energy 44.1 ± 0.6 kcal/mol
2. C=C(F)CC.C=C=NC; activation energy 54.5 ± 0.6 kcal/mol
3. C/C=C(/C)F.C=C=NC; activation energy 54.6 ± 0.7 kcal/mol
4. C=[C-][N+](=C)C(C)(F)CC; activation energy 63.7 ± 0.6 kcal/mol
5. C#CNC.C=C(F)CC; activation energy 78.5 ± 0.6 kcal/mol
6. C=C1[C@H](C)[C@](C)(F)N1C; activation energy 79.2 ± 2.1 kcal/mol

# C/C(O)=C(\N)SCN
1. C=N.CC(O)C(N)=S; activation energy 33.7 ± 0.6 kcal/mol
2. CC(O)(CN)C(N)=S; activation energy 39.8 ± 0.6 kcal/mol
3. CC(=O)C(N)SCN; activation energy 71.7 ± 0.6 kcal/mol

# CC1=CSC(O)O1
1. C/C(=C/S)OC=O; activation energy 35.2 ± 0.5 kcal/mol
2. C/C(O)=C/SC=O; activation energy 35.3 ± 0.5 kcal/mol
3. CC(C=S)OC=O; activation energy 44.2 ± 0.5 kcal/mol
4. C[C@]1(C=S)O[C@@H]1O; activation energy 64.9 ± 0.5 kcal/mol

# CN(CCN)OCN
1. C=NCCN.NCO; activation energy 58.7 ± 0.6 kcal/mol
2. C/N=C/CN.NCO; activation energy 59.8 ± 0.6 kcal/mol
3. C=N.CN(O)CCN; activation energy 61.3 ± 0.6 kcal/mol
4. C=CN(C)OCN.N; activation energy 73.6 ± 0.6 kcal/mol
5. CNCCN.N=CO; activation energy 80.2 ± 2.1 kcal/mol

# C=C(Br)[C@H](O)[C@H](O)[SiH3]
1. C/C(Br)=C/O.O=C[SiH3]; activation energy 41.7 ± 0.6 kcal/mol
2. O[C@H]1[C@H](Br)C[SiH2][C@H]1O; activation energy 58.0 ± 0.6 kcal/mol
3. Br.C#C[C@H](O)[C@H](O)[SiH3]; activation energy 65.2 ± 0.6 kcal/mol
4. C[C@]1(Br)[SiH2][C@@H](O)[C@H]1O; activation energy 67.6 ± 0.6 kcal/mol
5. C[C@@]1(Br)O[C@H]([SiH3])[C@H]1O; activation energy 69.3 ± 0.6 kcal/mol
6. C[C@]1(Br)O[C@H]([SiH3])[C@H]1O; activation energy 69.7 ± 0.6 kcal/mol
7. C[C@]1(Br)O[C@@H]1[C@H](O)[SiH3]; activation energy 72.8 ± 0.6 kcal/mol
8. C=C(Br)C([SiH3])C(O)O; activation energy 82.8 ± 0.6 kcal/mol

# C=C(C)C(N)CBr
1. Br.C=C(C)C(=C)N; activation energy 59.4 ± 0.6 kcal/mol
2. C=C(C)/C=C/Br.N; activation energy 70.2 ± 0.5 kcal/mol
3. CC1(C)NC1CBr; activation energy 75.5 ± 0.5 kcal/mol
4. C=CC.N=CCBr; activation energy 81.4 ± 2.1 kcal/mol
5. C=C(C)C=N.CBr; activation energy 101.8 ± 0.5 kcal/mol

# C[C@H]1C[Si@H](O)OC(=O)O1
1. C=CC[SiH](O)OC(=O)O; activation energy 45.3 ± 0.7 kcal/mol
2. CC(C[Si](=O)O)OC=O; activation energy 64.5 ± 0.7 kcal/mol
3. C/C=C/[SiH](O)OC(=O)O; activation energy 65.4 ± 0.6 kcal/mol

# CN1C(=C=O)COC1(C)C#N
1. C/N=C1/COC(C)=C=NC1=O; activation energy 45.4 ± 0.8 kcal/mol
2. C/N=C1\COC(C)=C=NC1=O; activation energy 53.4 ± 0.8 kcal/mol
3. C=NC(=C=O)COC(C)=C=N; activation energy 59.1 ± 0.8 kcal/mol
4. C/N=C1/COC2(C)N=C2C1=O; activation energy 63.1 ± 0.8 kcal/mol
5. C=NC(C)(C#N)OCC#CO; activation energy 65.3 ± 0.8 kcal/mol
6. CC(=C=N)N(C)C(=C=O)C=O; activation energy 71.5 ± 0.8 kcal/mol
7. C=C(C#N)N(C)C(=C=O)CO; activation energy 72.7 ± 0.8 kcal/mol

# N=CCPCO.OC1=CSOO1
1. N[C@H](CPCO)[C@@H]1SOOC1=O; activation energy -1.8 ± 0.8 kcal/mol

# N[C@H]1C[C@@H](N)C1=O
1. NC1=C(O)C(N)C1; activation energy 73.8 ± 0.5 kcal/mol
2. CC(N)C(=O)C=N; activation energy 93.6 ± 0.5 kcal/mol

# CC(C)[C@](C)(Cl)[C@@H](N)C(F)=S
1. C=C(Cl)C(C)C.N/C=C(\F)S; activation energy 47.3 ± 0.8 kcal/mol
2. CC(C)=C(C)C(N)C(F)=S.Cl; activation energy 50.2 ± 0.8 kcal/mol
3. CC(C)[C@](C)(Cl)[C@H]1N[C@]1(F)S; activation energy 53.1 ± 0.8 kcal/mol
4. CC(C)C(C)(Cl)C(N)=C=S.F; activation energy 62.8 ± 0.8 kcal/mol
5. CC(C)C(C)(Cl)/C(N)=C(/F)S; activation energy 64.3 ± 0.8 kcal/mol
6. C[C@H](CC(F)=S)[C@](C)(Cl)CN; activation energy 98.1 ± 0.8 kcal/mol

# C=N[C@](N)(CCCO)[C@@H](C)O
1. C/N=C(\N)CCCO.CC=O; activation energy 46.1 ± 0.8 kcal/mol
2. C[C@@H](O)[C@@]1(N)CCCOCN1; activation energy 47.5 ± 0.8 kcal/mol
3. C/N=C(\N)C(C)O.C=CCO; activation energy 53.2 ± 0.8 kcal/mol
4. C/N=C(/N)CCCO.C=CO; activation energy 55.1 ± 0.8 kcal/mol
5. C=N[C@](N)(CC)[C@@H](C)O.C=O; activation energy 93.7 ± 0.8 kcal/mol
6. C=NC(=N)CCCO.CCO; activation energy 103.0 ± 0.8 kcal/mol